Calculated reactions (gas phase, no zero-point energy; ±0.7 kcal/mol)

CSC1=C[C@H]2CC[C@@H]1C2

| product | barrier (kcal/mol) |
|---|---|
| C=C.CSC1=CCC=C1 | 52.0 |
| C=C[C@@H]1CC=C[C@H]1SC | 77.2 |